Lowest calculated barriers found (gas phase, electronic energies; reactants and products apart; closed-shell steps only; machine-learned potential)

{
 "reactant": "C[C@H](Br)C1=[O+]C=C[C@@H]1CO",
 "reactions_kj_mol": [
  {
   "product": "CC(Br)c1occc1C[OH2+]",
   "barrier": 127,
   "reaction_energy": -17,
   "error": 3,
   "type": "[1,3] hydrogen shift"
  },
  {
   "product": "C[C@H](Br)[C@]12OC[C@H]1CC=[O+]2",
   "barrier": 190,
   "reaction_energy": 21,
   "error": 3
  },
  {
   "product": "C[C@H](Br)C1=[O+]C[C@@H]2OC[C@H]12",
   "barrier": 311,
   "reaction_energy": 45,
   "error": 3
  }
 ]
}

{
 "reactant": "NC1NOCC(=O)O1",
 "reactions_kj_mol": [
  {
   "product": "N=CNOCC(=O)O",
   "barrier": 97,
   "reaction_energy": 7,
   "error": 2
  },
  {
   "product": "NC(=O)CONC=O",
   "barrier": 195,
   "reaction_energy": -36,
   "error": 2
  },
  {
   "product": "N.O=C1CON=CO1",
   "barrier": 241,
   "reaction_energy": 54,
   "error": 2,
   "type": "loss of ammonia"
  }
 ]
}

{
 "reactant": "CC(C)(C)[N+]#Cc1ccncc1",
 "reactions_kj_mol": [
  {
   "product": "C[N+]1=C(c2ccncc2)C1(C)C",
   "barrier": 428,
   "reaction_energy": 98,
   "error": 9
  }
 ]
}

{
 "reactant": "BP1CC1=O.OC[SiH]1CC1",
 "reactions_kj_mol": [
  {
   "product": "BP1CC1O[Si]1(CO)CC1",
   "barrier": 115,
   "reaction_energy": -198,
   "error": 3,
   "type": "addition"
  }
 ]
}

{
 "reactant": "C=C(N)C(=S)C(C)CF",
 "reactions_kj_mol": [
  {
   "product": "C[C@H](CF)[C@@]1(S)CC1=N",
   "barrier": 201,
   "reaction_energy": 99,
   "error": 3
  },
  {
   "product": "C=C(N)/C(S)=C(\\C)CF",
   "barrier": 248,
   "reaction_energy": 21,
   "error": 3,
   "type": "[1,3] hydrogen shift"
  },
  {
   "product": "CC(CF)/C(S)=C1\\CN1",
   "barrier": 261,
   "reaction_energy": 130,
   "error": 9
  },
  {
   "product": "CC(=N)C(=S)C(C)CF",
   "barrier": 287,
   "reaction_energy": -6,
   "error": 3,
   "type": "[1,3] hydrogen shift"
  },
  {
   "product": "C[C@H]1CC[C@](N)(F)C1=S",
   "barrier": 351,
   "reaction_energy": -83,
   "error": 3
  }
 ]
}

{
 "reactant": "C[C@]1(/C=N/N)C[C@@]1(S)C#CCl",
 "reactions_kj_mol": [
  {
   "product": "CC1=CN(N)C(Cl)=C=C(S)C1",
   "barrier": 105,
   "reaction_energy": -65,
   "error": 3,
   "type": "[3,3] sigmatropic shift"
  },
  {
   "product": "CC(=C=NN)CC(S)=C=CCl",
   "barrier": 200,
   "reaction_energy": -5,
   "error": 4
  },
  {
   "product": "C/C(=C/N=[NH2+])CC([S-])C#CCl",
   "barrier": 229,
   "reaction_energy": 133,
   "error": 9
  },
  {
   "product": "C[C@]1(C#N)C[C@@]1(S)C#CCl.N",
   "barrier": 255,
   "reaction_energy": -73,
   "error": 3,
   "type": "loss of ammonia"
  },
  {
   "product": "CC(C)(/C=N/N)C(=S)C#CCl",
   "barrier": 259,
   "reaction_energy": -41,
   "error": 3
  }
 ]
}

{
 "reactant": "C=C(CC)/C([SiH3])=N\\CO",
 "reactions_kj_mol": [
  {
   "product": "C=C(CC)C(=N)[SiH3].C=O",
   "barrier": 183,
   "reaction_energy": 56,
   "error": 3,
   "type": "loss of formaldehyde"
  },
  {
   "product": "C=N/C([SiH3])=C(/CC)CO",
   "barrier": 197,
   "reaction_energy": 1,
   "error": 3,
   "type": "[1,5] shift of a group"
  },
  {
   "product": "CCC1(C)OCN=C1[SiH3]",
   "barrier": 199,
   "reaction_energy": -85,
   "error": 3
  },
  {
   "product": "CC[C@H]1C[C@]1([SiH3])/N=C\\O",
   "barrier": 229,
   "reaction_energy": -20,
   "error": 3
  }
 ]
}

{
 "reactant": "CO[C@](C)(SCBr)[C@@H](C)N",
 "reactions_kj_mol": [
  {
   "product": "C=C(OC)C(C)N.SCBr",
   "barrier": 206,
   "reaction_energy": 89,
   "error": 3
  },
  {
   "product": "C/C(N)=C(/C)SCBr.CO",
   "barrier": 299,
   "reaction_energy": 44,
   "error": 3,
   "type": "loss of methanol"
  },
  {
   "product": "C=C(SCBr)C(C)N.CO",
   "barrier": 308,
   "reaction_energy": 79,
   "error": 3,
   "type": "loss of methanol"
  },
  {
   "product": "CO[C@H](CSCBr)[C@@H](C)N",
   "barrier": 353,
   "reaction_energy": 11,
   "error": 3
  },
  {
   "product": "C.COC(C)(C=N)SCBr",
   "barrier": 361,
   "reaction_energy": 86,
   "error": 9,
   "type": "loss of methane"
  },
  {
   "product": "C=CN.COC(C)SCBr",
   "barrier": 389,
   "reaction_energy": 97,
   "error": 9
  },
  {
   "product": "CC[C@@H](N)[C@](C)(O)SCBr",
   "barrier": 463,
   "reaction_energy": -55,
   "error": 9
  }
 ]
}

{
 "reactant": "C=C(N)PF.O/C(F)=C\\S",
 "reactions_kj_mol": [
  {
   "product": "C[C@](N)(PF)[C@@H](S)C(=O)F",
   "barrier": 43,
   "reaction_energy": -159,
   "error": 3,
   "type": "addition"
  },
  {
   "product": "CC(N)(O/C(F)=C\\S)PF",
   "barrier": 77,
   "reaction_energy": -42,
   "error": 3,
   "type": "addition"
  },
  {
   "product": "C[C@](N)(PF)[C@@](O)(F)C=S",
   "barrier": 100,
   "reaction_energy": -89,
   "error": 3,
   "type": "addition"
  },
  {
   "product": "N/C(CC(O)(F)CS)=P\\F",
   "barrier": 117,
   "reaction_energy": -158,
   "error": 3,
   "type": "addition"
  },
  {
   "product": "N[C@H](C[C@H](S)C(=O)F)PF",
   "barrier": 130,
   "reaction_energy": -154,
   "error": 3,
   "type": "addition"
  }
 ]
}

{
 "reactant": "C[C@H]1[C@H](O)OC=C(N)[C@H]1P",
 "reactions_kj_mol": [
  {
   "product": "C[C@@H](C=O)[C@H](P)[C@H](N)C=O",
   "barrier": 181,
   "reaction_energy": 18,
   "error": 3
  },
  {
   "product": "C[C@@H]1C(P)=C(N)CO[C@H]1O",
   "barrier": 199,
   "reaction_energy": -20,
   "error": 3
  },
  {
   "product": "C/C=C/O.N/C(C=O)=C\\P",
   "barrier": 212,
   "reaction_energy": 93,
   "error": 3,
   "type": "retro-[4+2] cycloaddition"
  },
  {
   "product": "C[C@@H]1[C-](P)C([NH3+])=CO[C@H]1O",
   "barrier": 295,
   "reaction_energy": 215,
   "error": 3,
   "type": "[1,3] hydrogen shift"
  },
  {
   "product": "CCC(P)/C(N)=C\\OC=O",
   "barrier": 369,
   "reaction_energy": 4,
   "error": 3
  }
 ]
}

{
 "reactant": "N/C=C\\C(Cl)ON",
 "reactions_kj_mol": [
  {
   "product": "N=O.NC/C=C/Cl",
   "barrier": 223,
   "reaction_energy": 147,
   "error": 2
  },
  {
   "product": "N=CCC(Cl)ON",
   "barrier": 290,
   "reaction_energy": -3,
   "error": 2,
   "type": "[1,3] hydrogen shift"
  }
 ]
}

{
 "reactant": "C=CC#CC(N)=S",
 "reactions_kj_mol": [
  {
   "product": "C=CC#CC(=N)S",
   "barrier": 162,
   "reaction_energy": 46,
   "error": 2,
   "type": "[1,3] hydrogen shift"
  },
  {
   "product": "NCC=C=C=C=S",
   "barrier": 305,
   "reaction_energy": 93,
   "error": 2,
   "type": "[1,5] shift of a group"
  },
  {
   "product": "CC=C=C1SC1=N",
   "barrier": 324,
   "reaction_energy": 94,
   "error": 2
  },
  {
   "product": "[NH2+]=C1CC=C=C1[S-]",
   "barrier": 393,
   "reaction_energy": 132,
   "error": 9
  }
 ]
}